Calculated reaction path (gas phase, electronic energies; machine-learned potential, ±0.8 kcal/mol)

CC/C(S)=C(\CC(C)F)ON → C=CC/C(ON)=C(/S)CC.F (loss of hydrogen fluoride)

Start (Å)
C 0.5 -1.4 -2.4
C 1.0 -0.1 -1.9
C 1.3 -0.2 -0.4
S 2.6 -1.3 0.1
C 0.6 0.4 0.6
C -0.6 1.3 0.4
C -1.9 0.5 0.2
C -2.3 -0.3 1.4
F -2.9 1.5 -0.1
O 0.9 0.0 1.9
N 1.3 1.2 2.6
H 1.2 -2.3 -2.3
H 0.3 -1.3 -3.5
H -0.5 -1.7 -1.9
H 1.9 0.1 -2.4
H 0.3 0.7 -2.0
H 3.2 -1.4 -1.1
H -0.4 1.9 -0.5
H -0.7 1.9 1.2
H -1.8 -0.1 -0.7
H -2.4 0.3 2.2
H -1.5 -1.0 1.6
H -3.2 -0.8 1.1
H 0.9 1.0 3.6
H 2.3 1.2 2.7

Saddle point (Å), 60.7 kcal/mol above the start
C 0.3 -1.4 -2.5
C 1.0 -0.1 -1.9
C 1.4 -0.3 -0.5
S 2.7 -1.4 -0.1
C 0.7 0.2 0.5
C -0.4 1.2 0.5
C -1.6 0.3 0.4
C -2.3 -0.2 1.5
F -3.0 1.8 0.2
O 1.1 -0.2 1.8
N 1.5 1.0 2.6
H 1.0 -2.2 -2.5
H 0.0 -1.2 -3.6
H -0.6 -1.7 -2.0
H 1.8 0.1 -2.5
H 0.3 0.7 -2.0
H 3.2 -1.5 -1.4
H -0.4 1.8 -0.4
H -0.4 1.8 1.4
H -1.9 -0.1 -0.6
H -3.0 0.9 1.2
H -1.8 0.0 2.5
H -2.9 -1.0 1.5
H 1.2 0.7 3.5
H 2.5 0.9 2.6

Product (Å), 12.3 kcal/mol from the start
C 0.5 -0.9 -2.9
C 1.2 0.2 -2.0
C 1.5 -0.3 -0.6
S 2.9 -1.4 -0.5
C 0.8 -0.1 0.5
C -0.4 0.8 0.6
C -1.6 -0.1 1.0
C -2.3 0.2 2.1
F -3.6 1.8 -0.2
O 1.2 -0.8 1.6
N 1.2 0.1 2.7
H 1.2 -1.7 -3.0
H 0.3 -0.5 -3.9
H -0.4 -1.2 -2.5
H 2.1 0.6 -2.5
H 0.5 1.0 -1.9
H 3.4 -1.1 -1.7
H -0.7 1.2 -0.4
H -0.3 1.6 1.3
H -1.8 -0.9 0.4
H -3.2 1.3 0.4
H -2.1 1.0 2.8
H -3.2 -0.4 2.4
H 0.8 -0.5 3.5
H 2.2 0.1 3.0

Changing bonds at start, saddle and product (Å; atoms numbered as listed): C7-F9 1.40, 1.98, 3.06; C8-H21 1.09, 1.29, 2.25; F9-H21 2.62, 1.33, 0.93